Hydrogen shift: 12 computed examples (electronic energies, gas phase; closed-shell steps only; machine-learned potential, ±0.6 kcal/mol)

reaction energy, barrier in kcal/mol
CN1CCCCN1 | C[NH+]1CCC[CH-]N1 | 71 | 73
CC(C)=C=C1CCNC1 | CC(C)=[C-]C1=CC[NH2+]C1 | 60 | 71
FC(=C=S)OC1CNO1 | FC(=C=S)O[C-]1C[NH2+]O1 | 64 | 81
C=C1OPC(C)N1C | C=C1O[P-]C(C)[NH+]1C | 46 | 52
CN1CCCCN1 | CN1CC[CH-]C[NH2+]1 | 74 | 78
SC1CCNCC1 | SC1[CH-]C[NH2+]CC1 | 64 | 74
O=C(Cl)N1NCCC1CO | O=C(Cl)N1[NH2+]CC[C-]1CO | 75 | 84
C=C1NC(C)N1 | C=C1[N-]C(C)[NH2+]1 | 36 | 77
NCC1(F)CBCO1 | NCC1(F)C=[BH-]C[OH+]1 | 42 | 64
SCC1OBCS1 | SCC1=[S+]C[BH2-]O1 | 25 | 59
C=C(Cl)c1ncc[nH]1 | CC(Cl)=C1N=CC=N1 | 12 | 55
Cl[C@]12CN[C@H](C1)C2 | Cl[C@@]12[CH-][C@@H](C1)[NH2+]C2 | 69 | 74